Isomers, calculated energies in kJ/mol (electronic energies, gas phase; best shapes found; from a machine-learned potential, ±1.9 kJ/mol)

C[C@@H]1CNO[C@@]1(C)O < CC(=O)C(C)CNO < C[C@@H]1CNOC[C@@H]1O < C=C(O)C(C)CNO
0, 29, 45, 69

C1=NPCC1 < C1CN=PC1 < [C-]#[N+]PCC < C/C=C\N=P
0, 7, 54, 90